Isomers, calculated energies in kcal/mol (electronic energies, gas phase; best shapes found; from a machine-learned potential, ±0.6 kcal/mol)

C=C(Cl)SC#CC  0.0
CC1=[C-][S+]=C(Cl)C1  22.8
C=C=[C-]/[S+]=C(\C)Cl  36.8

C=C/C(=C/CCl)CCC  0.0
C=C/C(=C\CCl)CCC  1.0
CCCC1=CCC1CCl  7.0
CCC=C=CCCCCl  13.0

C/N=C(/CF)NCC=O  0.0
C=NC1(CF)NCCO1  1.7
C=CNC(O)(CF)N=C  7.1
C=N/C(CF)=N\CCO  8.7
C/N=C(/CF)OCC=N  11.1
C=N/C(CF)=N/CCO  11.2
C=N/C(=C/F)NCCO  14.8
C=NC(CF)(N=C)OC  21.0

N=C/C=C1/[SiH2]OC(=O)C1=O  0.0
CC(=N)C1=[SiH]OC(=O)C1=O  9.2
O=C1O[SiH2]C(C2=NC2)=C1O  13.5
N=C1CC12[SiH2]OC(=O)C2=O  17.2
O=C1O[SiH2]/C(=C2\CN2)C1=O  19.9